Computed reactions, easiest found (gas phase, no zero-point energy; products apart; from a machine-learned potential)

Reactant: CC=C=C(C(C)=O)C(=O)O
Product: CCC#CC(C)=O.O=C=O
Barrier: 46 ± 1 kcal/mol
Reaction energy: -4 ± 1 kcal/mol

Reactant: CC=C=C(C(C)=O)C(=O)O
Product: C=CC1=C(C(=O)O)C1(C)O
Barrier: 57 ± 1 kcal/mol
Reaction energy: 27 ± 1 kcal/mol

Reactant: CC=C=C(C(C)=O)C(=O)O
Product: C=C/C=C(\C(C)=O)C(=O)O
Barrier: 65 ± 1 kcal/mol
Reaction energy: -13 ± 1 kcal/mol

Reactant: CC=C=C(C(C)=O)C(=O)O
Product: C=C(O)C(=C=CC)C(=O)O
Barrier: 70 ± 1 kcal/mol
Reaction energy: 10 ± 1 kcal/mol

---

Reactant: C/C=C(F)/C(CC)=N\N
Product: CC/C(F)=C(/CC)N=N
Barrier: 31 ± 1 kcal/mol
Reaction energy: 3 ± 1 kcal/mol

Reactant: C/C=C(F)/C(CC)=N\N
Product: C/C=C(\F)C1(NN)CC1
Barrier: 75 ± 2 kcal/mol
Reaction energy: 20 ± 1 kcal/mol